Lowest calculated barriers found (gas phase, electronic energies; relative to separate molecules; products apart, ions in contact; closed-shell steps only)

C=NCC(C)=S.N=C(N)CCS
1. C=N/C=C(\C)[S-].NC(=[NH2+])CCS; barrier 24.1 ± 0.8 kcal/mol   ΔE = 2.0 ± 0.8 kcal/mol
2. CC(=S)CNCNC(=N)CCS; barrier 48.5 ± 0.8 kcal/mol   ΔE = -17.7 ± 0.8 kcal/mol
3. C=NC.CC(=S)SCCC(=N)N; barrier 70.2 ± 0.8 kcal/mol   ΔE = -8.1 ± 0.8 kcal/mol


C/C(N)=C\Cl.NCOCBr
1. CC(N)(CCl)NCOCBr; barrier 58.4 ± 0.7 kcal/mol   ΔE = -18.1 ± 0.7 kcal/mol


[BH3-]OC(=[NH2+])CCC(=O)O
1. BOC(N)CCC(=O)O; barrier 24.5 ± 0.6 kcal/mol   ΔE = -13.2 ± 0.6 kcal/mol
2. B.CCC(=O)O.N=C=O; barrier 101.4 ± 0.7 kcal/mol   ΔE = 44.4 ± 0.6 kcal/mol


C=NC/C(CSC)=C(/C)C#N
1. C#N.C=C(CSC)C(C)C#N; barrier 49.6 ± 0.8 kcal/mol   ΔE = 3.9 ± 0.8 kcal/mol


O=CC1CCC1=O
1. O=C1CCC=CO1; barrier 35.5 ± 0.3 kcal/mol   ΔE = -20.3 ± 0.3 kcal/mol
2. O=C=CC/C=C\O; barrier 42.6 ± 0.3 kcal/mol   ΔE = 10.3 ± 0.3 kcal/mol
3. C=C=O.C=CC=O; barrier 50.2 ± 0.3 kcal/mol   ΔE = 22.8 ± 0.3 kcal/mol
4. CCC(=O)C=C=O; barrier 57.3 ± 2.0 kcal/mol   ΔE = -10.8 ± 0.3 kcal/mol
5. O=C1CC/C1=C/O; barrier 61.2 ± 0.3 kcal/mol   ΔE = 1.5 ± 0.3 kcal/mol
6. O=CC1=C(O)CC1; barrier 74.9 ± 0.3 kcal/mol   ΔE = 5.2 ± 0.3 kcal/mol
7. O=C[C@H]1C[C@@H]1C=O; barrier 78.7 ± 0.3 kcal/mol   ΔE = 3.8 ± 0.3 kcal/mol
8. O=CC1CC=C1O; barrier 82.1 ± 0.3 kcal/mol   ΔE = 14.8 ± 0.3 kcal/mol


COC1(C)CC=NN1
1. CO.Cc1ccn[nH]1; barrier 49.9 ± 0.6 kcal/mol   ΔE = -6.2 ± 0.6 kcal/mol
2. CC1=NN=CC1.CO; barrier 55.5 ± 0.6 kcal/mol   ΔE = 14.2 ± 0.6 kcal/mol
3. COC1(C)C[C]NN1; barrier 75.6 ± 0.6 kcal/mol   ΔE = 38.8 ± 0.6 kcal/mol


O=C1C2OP12.O=c1cno[nH]1
1. O=C(Oc1cnon1)C1OP1; barrier 12.2 ± 0.8 kcal/mol   ΔE = -50.0 ± 0.8 kcal/mol


CC#CC1CCC1=O
1. CC1=C=CCCC1=O; barrier 51.9 ± 0.3 kcal/mol   ΔE = 1.3 ± 0.3 kcal/mol
2. C=C=O.C=CC#CC; barrier 53.8 ± 0.3 kcal/mol   ΔE = 22.0 ± 0.3 kcal/mol
3. C=C=C1[C@H]2CC[C@@]12O; barrier 59.4 ± 0.3 kcal/mol   ΔE = 34.2 ± 0.3 kcal/mol
4. CC1=C=CC2(CC2)O1; barrier 61.3 ± 0.3 kcal/mol   ΔE = 39.4 ± 0.3 kcal/mol
5. CC#CC1(C=O)CC1; barrier 69.5 ± 0.3 kcal/mol   ΔE = 3.6 ± 0.3 kcal/mol
6. C=C=C=CCCC=O; barrier 72.2 ± 0.4 kcal/mol   ΔE = 11.9 ± 0.3 kcal/mol
7. CC=C=CCC=C=O; barrier 74.3 ± 2.0 kcal/mol   ΔE = 3.6 ± 0.3 kcal/mol


CC(CCF)C(N)=O
1. CC(CCF)C(=N)O; barrier 47.4 ± 0.6 kcal/mol   ΔE = 12.1 ± 0.6 kcal/mol
2. C/C=C(/N)O.C=CF; barrier 74.9 ± 0.6 kcal/mol   ΔE = 50.1 ± 0.6 kcal/mol
3. CC(=C=O)CCF.N; barrier 80.9 ± 0.6 kcal/mol   ΔE = 40.7 ± 0.6 kcal/mol
4. N[C@]1(O)C[C@@H]1CCF; barrier 82.3 ± 0.6 kcal/mol   ΔE = 36.9 ± 0.6 kcal/mol
5. CCCCF.N=C=O; barrier 86.5 ± 0.6 kcal/mol   ΔE = 18.0 ± 0.6 kcal/mol


C=C(CC)C(N)NCF
1. C=NC(N)C(=C)CC.F; barrier 40.9 ± 0.6 kcal/mol   ΔE = 15.3 ± 0.6 kcal/mol
2. CC/C(C)=C/N.N=CF; barrier 55.7 ± 0.6 kcal/mol   ΔE = 10.2 ± 0.6 kcal/mol
3. C=C(C=N)CC.NCF; barrier 62.8 ± 0.6 kcal/mol   ΔE = 11.0 ± 0.6 kcal/mol
4. CC[C@]1(C)N[C@H]1NCF; barrier 76.7 ± 0.6 kcal/mol   ΔE = 8.4 ± 0.6 kcal/mol
5. C=CCC.N=CNCF; barrier 80.6 ± 2.1 kcal/mol   ΔE = 13.4 ± 0.6 kcal/mol
6. C=CCC.N/C=N\CF; barrier 91.7 ± 0.7 kcal/mol   ΔE = 14.5 ± 0.6 kcal/mol


CSN(CCl)C(C)N
1. C=S.CC(N)NCCl; barrier 59.0 ± 0.6 kcal/mol   ΔE = 23.7 ± 0.6 kcal/mol
2. C=CN(CCl)SC.N; barrier 76.7 ± 0.6 kcal/mol   ΔE = 17.1 ± 0.6 kcal/mol


CCC(P)CN(C)O
1. C=NCC(P)CC.O; barrier 60.6 ± 0.6 kcal/mol   ΔE = -20.4 ± 0.6 kcal/mol
2. CCC(P)/C=N\C.O; barrier 76.1 ± 0.6 kcal/mol   ΔE = -21.3 ± 0.6 kcal/mol